Calculated reactions, lowest barriers found (gas phase, electronic energies; products apart; closed-shell steps only)

reaction, reaction energy, barrier (kJ/mol)
CCC(Cl)=C(C)C>>CC=C=C(C)C.Cl  +125 ± 2  270 ± 2
CCC(Cl)=C(C)C>>C.C=C(C)C(=C)Cl  +84 ± 2  342 ± 9
CCC(Cl)=C(C)C>>C.C=C=C(Cl)CC  +151 ± 2  448 ± 9